Computed reactant, transition state and product (electronic energies, gas phase; ±0.03 eV)

C=C=NC1=N[C@H](O)[C@@H](C)C1 → C#C/N=C1/C[C@H](C)[C@@H](O)N1 ([1,5] hydrogen shift)

Reactant (Å):
C -2.126 -1.172 -3.492
C -1.699 -1.325 -2.267
N -1.328 -1.558 -1.124
C -0.647 -0.611 -0.340
N -1.118 0.542 -0.084
C -0.209 1.177 0.875
O 0.073 2.503 0.515
C 1.091 0.366 0.880
C 1.789 0.342 2.227
C 0.632 -0.995 0.351
H -3.086 -0.715 -3.667
H -1.513 -1.477 -4.324
H -0.701 1.145 1.855
H -0.765 2.958 0.404
H 1.736 0.837 0.136
H 1.158 -0.136 2.978
H 2.730 -0.205 2.179
H 2.005 1.356 2.561
H 1.337 -1.482 -0.322
H 0.408 -1.698 1.157

Transition state (Å), 1.69 eV above it:
C -2.180 -0.695 -2.855
C -1.320 -1.531 -2.446
N -0.451 -1.983 -1.637
C -0.136 -0.984 -0.752
N -0.751 0.159 -0.742
C -0.291 0.948 0.394
O -0.031 2.285 0.055
C 1.017 0.289 0.847
C 1.306 0.444 2.327
C 0.863 -1.152 0.351
H -1.789 -0.017 -1.830
H -2.709 -0.334 -3.710
H -1.055 0.904 1.181
H -0.861 2.705 -0.178
H 1.800 0.778 0.263
H 0.526 -0.031 2.923
H 2.258 -0.015 2.591
H 1.352 1.498 2.600
H 1.783 -1.612 -0.001
H 0.437 -1.802 1.120

Product (Å), at +0.15 eV:
C -2.231 -1.222 -3.427
C -1.382 -1.492 -2.606
N -0.443 -1.821 -1.704
C -0.183 -0.930 -0.807
N -0.735 0.298 -0.679
C -0.267 1.042 0.470
O 0.056 2.375 0.164
C 1.006 0.290 0.862
C 1.326 0.376 2.341
C 0.786 -1.125 0.322
H -1.489 0.593 -1.279
H -2.960 -1.042 -4.174
H -1.013 1.024 1.273
H -0.731 2.917 0.248
H 1.799 0.768 0.284
H 0.543 -0.100 2.934
H 2.266 -0.126 2.564
H 1.415 1.414 2.657
H 1.693 -1.621 -0.015
H 0.314 -1.764 1.073

Bond lengths, start to saddle to product (Å; atoms in order): C1–H11 1.08, 1.29, 2.91; N5–H11 4.28, 1.51, 1.01